Isomers by computed energy, kJ/mol (electronic energies, gas phase; best shapes found)

C=C1OC(=O)OC1(F)CCl < O=C1CC(=O)C(F)(Cl)CO1 < C=C1OC(=O)OCC1(F)Cl < C=C(OC=O)C(F)(Cl)C=O < C#CC(F)(Cl)COC(=O)O
0, 17 ± 3, 57 ± 3, 120 ± 3, 133 ± 3

CC1=CC(=N)C(C)(F)N1C < CNC1(F)CC(C)=CC1=N < CC#CC(=N)C(C)(F)NC
0, 2 ± 3, 140 ± 3

C=C1OC(C)OC1=C < C=COC(=C)C(C)=O < C=COC(=C)C(=C)O < C#CC(=C)OC(C)O < CC1OC2=C(CC2)O1
0, 32 ± 1, 75 ± 1, 122 ± 1, 161 ± 1

O=C1N=CCC1=S < C1=CC2[S+]3OC23[N-]1 < C1=NC23O[S+]2[C-]3C1
0, 178 ± 2, 214 ± 2